Computed reactions, easiest found (electronic energies, gas phase; ±0.6 kcal/mol)

O=C1CC=C2C(=O)N12
  O=C/C=C\C1=NC1=O   barrier 51.6 kcal/mol, ΔE = -2.9 kcal/mol
  O=C1C#CCC(O)=N1   barrier 96.3 kcal/mol, ΔE = 7.9 kcal/mol